Calculated reactions, lowest barriers found (electronic energies, gas phase; products apart; closed-shell steps only; machine-learned potential)

From C=Cc1ccc(N)cc1
- C=CC1=CCC(=N)C=C1: barrier 80.6 ± 0.6 kcal/mol; reaction energy 26.5 ± 0.6 kcal/mol  (hydrogen shift)

* * *

From CC(=O)N/C=C\C(=O)OO
- CC(=O)/N=C/C=C=O.OO: barrier 46.3 ± 0.7 kcal/mol; reaction energy 51.1 ± 0.7 kcal/mol
- CC(=O)O/C(=C\C=N)OO: barrier 68.5 ± 0.8 kcal/mol; reaction energy 38.4 ± 0.7 kcal/mol  ([1,5] shift of a group)
- C=C(O)N/C=C\C(=O)OO: barrier 72.7 ± 0.7 kcal/mol; reaction energy 25.7 ± 0.7 kcal/mol  ([1,3] hydrogen shift)
- C=C=O.N=CCC(=O)OO: barrier 84.1 ± 0.7 kcal/mol; reaction energy 48.4 ± 0.7 kcal/mol  (loss of ketene)
- C.O=C=N/C=C\C(=O)OO: barrier 92.6 ± 0.7 kcal/mol; reaction energy 26.4 ± 0.7 kcal/mol  (loss of methane)
- CC1=NCC(C(=O)OO)O1: barrier 94.0 ± 0.7 kcal/mol; reaction energy 15.1 ± 0.7 kcal/mol

* * *

From [N-]=[N+]=NC(=O)/C=C/[N+](=O)[O-]
- O=[N+]([O-])/C=C/c1nnno1: barrier 19.6 ± 0.7 kcal/mol; reaction energy 14.2 ± 0.7 kcal/mol  (ring closure (ring of 5))
- N#N.O=C=N/C=C/[N+](=O)[O-]: barrier 30.4 ± 0.7 kcal/mol; reaction energy -55.9 ± 0.7 kcal/mol  (loss of nitrogen)
- [N-]=[N+]=NC(=O)/C=C/ON=O: barrier 55.5 ± 0.7 kcal/mol; reaction energy -5.1 ± 0.7 kcal/mol  ([1,2] shift of a group)
- C#CC(=O)N=[N+]=[N-].O=NO: barrier 58.6 ± 0.7 kcal/mol; reaction energy 33.3 ± 0.7 kcal/mol
- [N-]=[N+]=NC(=O)C=C=[N+]([O-])O: barrier 63.4 ± 0.7 kcal/mol; reaction energy 37.2 ± 0.7 kcal/mol  ([1,3] hydrogen shift)

* * *

From CP(C)/C=C/CC(=O)O
- C=CCP(C)C.O=C=O: barrier 46.6 ± 0.6 kcal/mol; reaction energy -4.4 ± 0.6 kcal/mol  (loss of carbon dioxide)
- CP(C)[C@H]1C[C@H]1C(=O)O: barrier 64.4 ± 0.7 kcal/mol; reaction energy 5.3 ± 0.6 kcal/mol
- CP(C)#CCCC(=O)O: barrier 65.5 ± 0.7 kcal/mol; reaction energy 47.9 ± 0.7 kcal/mol
- CP(C)/C=C/C=C(O)O: barrier 71.5 ± 0.6 kcal/mol; reaction energy 19.5 ± 0.6 kcal/mol  ([1,3] hydrogen shift)
- C/C=C/P(C)C.O=C=O: barrier 74.5 ± 0.6 kcal/mol; reaction energy -6.3 ± 0.6 kcal/mol  (loss of carbon dioxide)
- CP(C)C1CCC(=O)O1: barrier 74.8 ± 0.7 kcal/mol; reaction energy -7.1 ± 0.6 kcal/mol
- C#CP(C)C.C=C(O)O: barrier 75.5 ± 0.6 kcal/mol; reaction energy 58.6 ± 0.6 kcal/mol
- CP(C)[C@H]1C=C[C@@H](O)O1: barrier 83.3 ± 0.6 kcal/mol; reaction energy 18.2 ± 0.6 kcal/mol
- C.C/P=C/C=C/C(=O)O: barrier 88.2 ± 0.6 kcal/mol; reaction energy 18.6 ± 0.6 kcal/mol  (loss of methane)

* * *

From C#CC/C=C/CN
- C#CCN.C=C=C: barrier 70.2 ± 0.5 kcal/mol; reaction energy 36.0 ± 0.5 kcal/mol
- NC/C=C/C1C=C1: barrier 72.3 ± 0.5 kcal/mol; reaction energy 18.6 ± 0.5 kcal/mol
- C#CCCC1CN1: barrier 78.9 ± 0.5 kcal/mol; reaction energy 8.5 ± 0.5 kcal/mol
- C#C.C=C/C=C/N: barrier 84.6 ± 0.5 kcal/mol; reaction energy 17.9 ± 0.5 kcal/mol  (loss of acetylene)

* * *

From CO/C=C\c1cccs1
- CC(C=O)c1cccs1: barrier 56.4 ± 2.1 kcal/mol; reaction energy -15.7 ± 0.6 kcal/mol  ([1,3] shift of a group)
- COC=C=C1CC=CS1: barrier 100.2 ± 0.7 kcal/mol; reaction energy 34.5 ± 0.6 kcal/mol  ([1,3] hydrogen shift)